Substitution at carbon: 13 computed examples (gas phase, no zero-point energy; relative to the pair in contact; products in contact; closed-shell steps only)

reaction energy, barrier in eV
C=[N+]([O-])[O-].CC(=N)CCl → C=[N+]([O-])OCC(C)=N.[Cl-]: -0.50 ± 0.03, 0.63 ± 0.03
C=COC(F)(F)F.[O-]O → C=COO.[O-]C(F)(F)F: -1.80 ± 0.03, 0.98 ± 0.03
C=COC(F)(F)F.[CH2-]C#N → C=C=NC=C.[O-]C(F)(F)F: -0.88 ± 0.03, 1.28 ± 0.03
C=CF.C[O-] → C=COC.[F-]: -1.11 ± 0.02, 1.41 ± 0.02
C=CCF.[Cl-] → C=CCCl.[F-]: 0.98 ± 0.02, 1.43 ± 0.02
C=CCF.[Br-] → C=CCBr.[F-]: 1.22 ± 0.02, 1.54 ± 0.02
C=C[N+](=O)[O-].[CH2-]C#N → C=C=NC=C.O=N[O-]: -0.27 ± 0.02, 1.68 ± 0.03
C=CCC=C.[F-] → C=CF.C=C[CH2-]: 1.65 ± 0.02, 2.10 ± 0.02
C=Cc1ccc(N)cc1.C[O-] → COc1ccc(N)cc1.[CH-]=C: 1.62 ± 0.03, 2.35 ± 0.03
C=CS(C)(=O)=O.C=[O+]C → C=CS(C)(=O)=[O+]C.C=O: 0.37 ± 0.03, 2.38 ± 0.03
C=CNC(C)=O.[Cl-] → C=CCl.CC(=N)[O-]: 1.86 ± 0.02, 2.89 ± 0.02
C=Cc1ccc(C(F)(F)F)cc1.[Cl-] → C=CCl.FC(F)(F)c1cc[c-]cc1: 3.30 ± 0.04, 3.71 ± 0.04
C=CC#CC.[Br-] → C=CBr.[C-]#CC: 2.94 ± 0.02, 3.87 ± 0.02